Computed reactions, easiest found (gas phase, no zero-point energy; reactants and products apart; closed-shell steps only; from a machine-learned potential)

From C[SiH2]C(O)C#CC(Cl)=C=N

| product | reaction energy (kcal/mol) | barrier (kcal/mol) |
|---|---|---|
| C[SiH]1C(=C/O)/C1=C(\Cl)C=N | -25.8 ± 0.7 | 47.3 ± 0.7 |
| C[Si@@H]1N[C]C(Cl)=C=C[C@H]1O | -2.3 ± 0.7 | 54.6 ± 0.7 |
| CC(=N)/C(Cl)=C1\[SiH2]\C1=C/O | -14.5 ± 0.7 | 71.9 ± 0.7 |
| C#CC(Cl)=C=N.C[SiH2]C=O | 22.4 ± 0.7 | 80.7 ± 0.7 |
| C[SiH2]C1O/C1=C/C(Cl)=C=N | 1.5 ± 0.7 | 81.5 ± 0.7 |
| C[SiH2][C@@H]1C#C[C@H](Cl)C(=N)O1 | 10.8 ± 0.7 | 85.9 ± 0.7 |

---

From COC[C@@H]1C[C@@H]1/C=C/C=O

| product | reaction energy (kcal/mol) | barrier (kcal/mol) |
|---|---|---|
| CO/C=C\C/C=C\CC=O | -3.6 ± 0.4 | 36.7 ± 0.5 |
| COCC(C)/C=C/C=C=O | -7.5 ± 0.4 | 92.5 ± 0.4 |

---

From CC/C=C\[C@@H]1C[C@H]1OC(C)=O

| product | reaction energy (kcal/mol) | barrier (kcal/mol) |
|---|---|---|
| C/C=C\C=C/C(C)OC(C)=O | -14.2 ± 0.5 | 51.2 ± 2.0 |
| C=C(/C=C\CCC)OC(C)=O | -8.8 ± 0.5 | 59.8 ± 2.0 |

---

From CC[C@@]1(C(=O)O)CC[C@H]1C

| product | reaction energy (kcal/mol) | barrier (kcal/mol) |
|---|---|---|
| C=C(CC)C(=O)O.C=CC | 20.3 ± 0.4 | 59.6 ± 2.0 |
| CCCCC1(CC)OC1=O | 20.4 ± 0.4 | 68.7 ± 0.4 |
| CC[C@H]1CC[C@H]1C.O=C=O | -2.4 ± 0.4 | 73.4 ± 0.4 |

---

From FC(F)(F)O/C=C/[C@@H]1C[C@@H]1Cl

| product | reaction energy (kcal/mol) | barrier (kcal/mol) |
|---|---|---|
| FC(F)(F)OC/C=C\C=C/Cl | -10.8 ± 0.8 | 54.6 ± 2.1 |
| C=C(Cl)C/C=C/OC(F)(F)F | -9.3 ± 0.8 | 65.7 ± 2.1 |
| C=C(/C=C/OC(F)(F)F)CCl | -11.9 ± 0.8 | 71.4 ± 0.8 |
| CC(=C/Cl)/C=C/OC(F)(F)F | -14.5 ± 0.8 | 71.5 ± 2.1 |
| Cl.FC(F)(F)O/C=C/C1C=C1 | 40.4 ± 0.8 | 82.4 ± 0.8 |

---

From CO[C@@H]1C[C@H]1/C=C/C(C)(C)C

| product | reaction energy (kcal/mol) | barrier (kcal/mol) |
|---|---|---|
| CO/C=C/C=C\CC(C)(C)C | -11.7 ± 0.4 | 60.2 ± 2.1 |
| C=C(/C=C\CC(C)(C)C)OC | -13.2 ± 0.4 | 64.2 ± 2.0 |

---

From CC=C=C=CCl.CNC1=CCN1

| product | reaction energy (kcal/mol) | barrier (kcal/mol) |
|---|---|---|
| CNC1=NC[C@@H]1[C@H](C)C#CCCl | -46.8 ± 0.8 | 14.3 ± 0.9 |

---

From C=C1OC(=S)C2(N=O)C=C12

| product | reaction energy (kcal/mol) | barrier (kcal/mol) |
|---|---|---|
| C=C1C=C2ON=C2C(=S)O1 | -44.5 ± 0.7 | 38.1 ± 0.7 |
| O=N[C@@]12C(=S)OC3=C1[C@@H]2C3 | 40.6 ± 0.7 | 54.6 ± 0.7 |
| O=NC[C@@]12OC(=S)[C@]13C=C32 | 35.5 ± 0.8 | 61.5 ± 0.7 |